Easiest reactions found, calculated (electronic energies, gas phase; relative to separate molecules; products apart, ions in contact; closed-shell steps only; from a machine-learned potential)

product, barrier, reaction energy (kJ/mol)

Reactions of CC(=O)/N=C\S.CN=C=C1CC1
C/N=C1\OC(C)=NC(S)C12CC2	36 ± 4	-227 ± 4  ([4+2] cycloaddition)

Reactions of CN=[N+]=[N-].O=C(F)Cc1ccc(C(F)(F)F)cc1
CN1N=N[C@@H]2C=C(CC(=O)F)C=C[C@@]21C(F)(F)F	133 ± 5	24 ± 5  ([3+2] cycloaddition)

Reactions of O[C@@H]1PNOC[C@@H]1Cl
N=[PH]1OCC(Cl)C1O	191 ± 9	-200 ± 2  ([1,2] shift of a group)
N=P[C@@H](O)[C@@H](Cl)CO	246 ± 2	-114 ± 2
ClC1C=PNOC1.O	248 ± 2	33 ± 2  (loss of water)
Cl.OC1C=CONP1	257 ± 2	67 ± 2  (loss of hydrogen chloride)
O[PH]1=CC(Cl)CON1	297 ± 9	9 ± 2  ([1,2] shift of a group)

Reactions of CC(=O)OCC(=O)F.[SiH4]
CC(=O)OCC=O.F[SiH3]	159 ± 3	-128 ± 3
CC(=O)OCC(F)O[SiH3]	169 ± 3	-135 ± 3  (addition)

Reactions of CN1OCNCC1Br
Br.CN1C=CNCO1	108 ± 2	82 ± 2  (loss of hydrogen bromide)
CN1CC(Br)NCO1	243 ± 2	-6 ± 2
C=NC(Br)CNCO	265 ± 3	-90 ± 2
CNC1(Br)CNCO1	353 ± 2	-153 ± 2

Reactions of CCC(=N)OC(F)OC
C/C=C(\N)OC(F)OC	311 ± 3	48 ± 3  ([1,3] hydrogen shift)
CCC(=N)OC=O.CF	327 ± 3	34 ± 3  (loss of fluoromethane)
CCC(=N)OC.O=CF	343 ± 3	13 ± 3
C/C=C(/N)OC(F)OC	373 ± 3	48 ± 3  ([1,3] hydrogen shift)
CC.COC(F)OC#N	449 ± 3	124 ± 3  (loss of ethane)

Reactions of B.N#CCC(=O)F
BN=CCC(=O)F	7 ± 2	-185 ± 2  (addition)
BF.N#CCC=O	50 ± 2	-156 ± 2

Reactions of CCN(/C(N)=N/C)C(C)F
CC[NH+](C(=N)[N-]C)C(C)F	193 ± 3	117 ± 3  ([1,3] hydrogen shift)
C=C.CN/C(N)=N\C(C)F	253 ± 3	101 ± 3  (loss of ethylene)
CC/N=C(\N)N(C)C(C)F	316 ± 3	-1 ± 3  ([1,3] shift of a group)
C/N=C(\N)NC(C)F.C=C	337 ± 3	94 ± 3  (loss of ethylene)

Reactions of CONCCOC(=O)C#N
C=CNOC.N#CC(=O)O	229 ± 3	68 ± 3
CO.N#CC(=O)OCC=N	252 ± 3	-70 ± 3  (loss of methanol)
CONCC=O.N=C=C=O	320 ± 3	278 ± 3

Reactions of C=CN(C)C.CS(=O)(=O)CC(=O)F
C=S(=O)([O-])CC(=O)F.CC=[N+](C)C	132 ± 4	120 ± 4  (hydrogen transfer between molecules)
C=S(=O)(CC(=O)F)OCCN(C)C	320 ± 4	149 ± 4  (addition)

Reactions of O=C(F)CCCl.Oc1ccccc1
O=C1C=CC=C[C@@H]1[C@](O)(F)CCCl	135 ± 4	53 ± 4  (addition)
O=C1C=CC=C[C@@H]1[C@@](O)(F)CCCl	136 ± 4	50 ± 4  (addition)
OC1(O/C(F)=C/CCl)C=CC=CC1	243 ± 4	165 ± 4  (addition)
OC1=CC=CC(O/C(F)=C/CCl)C1	249 ± 4	172 ± 4  (addition)
O=C(F)CC(Cl)C1(O)C=CCC=C1	302 ± 4	45 ± 4  (addition)

Reactions of C#[N+][O-].O=C(F)CC1CO1
O=C(F)CC1CO1.[C-]#[N+]O	241 ± 3	61 ± 3  (hydrogen shift, carried by another molecule)
C#N.O=C(F)CC1OCO1	263 ± 3	-205 ± 3